Calculated relative energies of isomers, kcal/mol (electronic energies, gas phase; best shapes found; from a machine-learned potential)

| isomer | energy |
|---|---|
| C/C=C/C=N/C(C)C | 0.0 |
| C/C=C\C=N/C(C)C | 5.5 ± 0.6 |
| C/C=C/[C]NC(C)C | 35.5 ± 0.6 |
| CC(C)NC1=CC1C | 37.3 ± 0.6 |

| isomer | energy |
|---|---|
| CC1CCCNC1 | 0.0 |
| CC(C)/C=C/CN | 14.9 ± 0.5 |
| CC/C=C/CCN | 15.0 ± 0.5 |
| C/C=C/CCCN | 15.5 ± 0.5 |
| CC(C)/C=C\CN | 16.2 ± 0.5 |
| C=CC(C)CCN | 16.4 ± 0.5 |
| C[C@H]1C[C@@H]1CCN | 21.7 ± 0.5 |

| isomer | energy |
|---|---|
| CNC(O)C1=C(C)NCC=C1 | 0.0 |
| C=C1NCCC=C1C(O)NC | 0.1 ± 0.8 |
| C=C1[NH2+]CC=C[C-]1C(O)NC | 45.5 ± 0.8 |

| isomer | energy |
|---|---|
| C[C@]1(F)C(=N)C(=N)C[C@@H]1Cl | 0.0 |
| C[C@]1(F)[C@](C)(Cl)[C@]1(N)C#N | 17.7 ± 0.7 |
| C[C@@]1(Cl)C(=N)C(=N)[C@]1(C)F | 23.7 ± 0.7 |
| C=C(Cl)C(C)(F)C(N)=C=N | 35.6 ± 0.7 |
| C[C@]1(F)[C@]2(Cl)CC(=N)[C@]12N | 35.8 ± 0.7 |
| C=C(Cl)[C@]1(F)C[C@]1(N)C=N | 37.4 ± 0.7 |
| C=C(Cl)[C@]1(F)C[C@]1(N)[C]N | 66.3 ± 0.7 |

| isomer | energy |
|---|---|
| Cc1nsoc(=S)c1=O | 0.0 |
| COC1(C#[N+][S-])SC1=O | 32.8 ± 0.7 |
| CO/C(C#N)=C(\[S-])[O+]=S | 49.2 ± 2.1 |
| COC1=C=NSOC1=S | 63.2 ± 0.7 |

| isomer | energy |
|---|---|
| CC1(C)C=C(N)C(=O)C1 | 0.0 |
| C=C(C)/C=C(/N)C(C)=O | 24.6 ± 0.6 |
| CC(=O)C(N)=C=C(C)C | 31.0 ± 0.6 |
| C=C(O)C(N)=C=C(C)C | 44.9 ± 0.6 |
| CC(C)=C1C(=N)C1(C)O | 62.3 ± 0.6 |

| isomer | energy |
|---|---|
| N=CCC=C=NC(=N)C=O | 0.0 |
| C#C/N=C(\C=O)NCC=N | 6.9 ± 0.7 |
| C#CN(/N=C/C)C(=N)C=O | 31.2 ± 0.7 |
| C#CN(NC=C)C(=N)C=O | 42.1 ± 0.7 |
| C=CNN=C=COC=C=N | 65.1 ± 0.7 |

| isomer | energy |
|---|---|
| C=N/N=C1/CCON1 | 0.0 |
| C=NNC1=CCON1 | 14.7 ± 0.6 |
| C=[N+]=NC(=N)CC[O-] | 42.4 ± 2.1 |

| isomer | energy |
|---|---|
| C/C=C1/CCC(=O)SC1O | 0.0 |
| C/C=C(\C=O)CCC(=O)S | 3.5 ± 0.7 |
| CC[C@]12CCC(=O)S[C@H]1O2 | 6.4 ± 0.7 |
| C/C=C(\C=O)CCC(O)=S | 7.5 ± 0.7 |
| C=C/C(=C/O)CCC(=O)S | 13.0 ± 0.7 |
| C/C=C1/CC=C(O)SC1O | 15.5 ± 0.7 |
| C=C1O[C@H](C)C(=C)[C@@H](O)S1 | 25.2 ± 0.7 |
| C/C=C(/CC=C=O)C(O)S | 30.1 ± 0.7 |

| isomer | energy |
|---|---|
| C=C(OC)/C(=C/O)SSC=O | 0.0 |
| C=C(OC)C1=COC(O)SS1 | 4.2 ± 0.8 |
| C=C(OC)C(=S)COC(O)=S | 8.8 ± 0.8 |